[1,6] hydrogen shift, calculated (gas phase, electronic energies; closed-shell steps only)

barrier, reaction energy in kcal/mol
- CC(BC(N)=O)=C=N → C/C(=[BH-]/C(N)=[OH+])C#N: 9.7 ± 0.6, -10.5 ± 0.6
- C/[O+]=C(\O)CCC(=O)O → COC(=O)CCC(O)=[OH+]: 15.7 ± 0.4, 13.9 ± 0.4
- [NH+]#CCCCO → N#CCCC[OH2+]: 16.1 ± 0.4, 5.8 ± 0.4
- [NH+]#CCCC(=O)O → N#CCCC(O)=[OH+]: 19.8 ± 0.5, 4.3 ± 0.5
- C/C(=[S+]/N=C/[S-])C1=CC1S → C/C(SN=C=S)=C1/CC1S: 20.8 ± 0.7, -39.8 ± 0.8
- CC(=O)CCC#[NH+] → CC(=[OH+])CCC#N: 21.1 ± 0.5, 3.5 ± 0.5
- [NH+]#CCCC(=O)O → N#CCCC(=O)[OH2+]: 29.9 ± 0.5, 22.5 ± 0.5
- C=C/N=C(/Cl)OC(C)C#N → C/C=N\C(Cl)=[O+]/[C-](C)C#N: 44.0 ± 0.7, 39.0 ± 0.7
- COC#CC(=C=C=N)C(C)=S → C=[O+]C#C/C(C=C=N)=C(\C)[S-]: 61.8 ± 2.1, 25.4 ± 2.1
- NNC#CC=C=O → NN=C=C=C[C]O: 62.4 ± 0.6, 48.7 ± 0.5